Easiest reactions found, calculated (gas phase, no zero-point energy; reactants and products apart; closed-shell steps only)

From CC1NC=NC1(C)C

| product | reaction energy (kcal/mol) | barrier (kcal/mol) | kind |
|---|---|---|---|
| CC1N[C]NC1(C)C | 22.5 ± 0.6 | 68.5 ± 0.6 | [1,2] hydrogen shift |
| C.CC1=NC=NC1C | 13.3 ± 0.6 | 79.3 ± 0.6 | loss of methane |
| C=CC(C)(C)NC=N | 17.6 ± 0.6 | 84.2 ± 0.6 |  |
| C.CC1(C)C=NC=N1 | 17.0 ± 0.6 | 86.1 ± 2.1 | loss of methane |
| C=NC(C)(C)C(C)=N | 21.6 ± 0.6 | 97.1 ± 0.6 |  |
| CC/N=C\N=C(C)C | 18.9 ± 0.6 | 107.4 ± 0.6 |  |

* * *

From C#C[C@@H]1O[C@H]1C.C=CC(=S)NN

| product | reaction energy (kcal/mol) | barrier (kcal/mol) | kind |
|---|---|---|---|
| CC1OC1=C=CCCC(=S)NN | -19.6 ± 0.8 | 26.7 ± 0.8 | addition |
| C[C@H](C=C=C1O[C@H]1C)C(=S)NN | -19.2 ± 0.8 | 34.5 ± 0.8 | addition |
| C=C=C(NN)S/C=C/[C@@H]1O[C@H]1C | -5.3 ± 0.8 | 42.7 ± 0.9 | addition |